Calculated barriers for different R in [R]N(B(O)O)C(=O)O (loss of carbon dioxide) (gas phase, electronic energies; closed-shell steps only; lowest routes found; machine-learned potential)

R = phenoxy: O=C(O)N(Oc1ccccc1)B(O)O → O=C=O.OB(O)NOc1ccccc1

barrier, kcal/mol
NN(B(O)O)C(=O)O → NNB(O)O.O=C=O: 50.2 ± 0.6
Cc1ccc(N(B(O)O)C(=O)O)cc1 → Cc1ccc(NB(O)O)cc1.O=C=O: 52.1 ± 1.0
O=C(O)N(O)B(O)O → O=C=O.ONB(O)O: 52.5 ± 0.6
O=C(O)N(Oc1ccccc1)B(O)O → O=C=O.OB(O)NOc1ccccc1: 52.7 ± 1.0
O=C(O)NB(O)O → NB(O)O.O=C=O: 54.4 ± 0.5
O=C(O)N(CF)B(O)O → O=C=O.OB(O)NCF: 56.3 ± 0.6